Calculated reaction energies (electronic energies, gas phase; reactants and products apart; machine-learned potential)

reactant: C[C@@]12S[C@@H]1OCC2=O
product: CC1=COCC(=O)S1
reaction energy: -2.8 ± 0.6 kcal/mol

reactant: C[C@@]12S[C@@H]1OCC2=O
product: CC1OCC(=O)C1=S
reaction energy: 6.7 ± 0.6 kcal/mol

reactant: C[C@@]12S[C@@H]1OCC2=O
product: C=C1C(=O)COC1S
reaction energy: 6.5 ± 0.6 kcal/mol

reactant: C[C@@]12S[C@@H]1OCC2=O
product: CC1=CSOCC1=O
reaction energy: 7.2 ± 0.6 kcal/mol

reactant: C[C@@]12S[C@@H]1OCC2=O
product: C[C@@]12S[C@@H]1OC=C2O
reaction energy: 13.0 ± 0.6 kcal/mol


reactant: C=C/C=C/OC.CP(C)CN=C=O
product: CO/C=C/CCC(=O)/N=C\P(C)C
reaction energy: -9.4 ± 0.9 kcal/mol


reactant: C[Si](C)(C)/C=C\N=[N+]=[N-]
product: C[Si](C)(C)C1C=N1.N#N
reaction energy: -21.9 ± 0.6 kcal/mol


reactant: C=CC(=C)C.NCN=C=O
product: C=CC(C)(C)C(=O)/N=C\N
reaction energy: -24.6 ± 0.7 kcal/mol


reactant: O=c1ncc(P)c(C#CCl)o1
product: O=C=N/C=C(/P)C(=O)C#CCl
reaction energy: 5.8 ± 0.8 kcal/mol

reactant: O=c1ncc(P)c(C#CCl)o1
product: O=C1N=CC(=P)C(=C=CCl)O1
reaction energy: 2.0 ± 0.8 kcal/mol


reactant: C=C(C)/C(=C\C)CC=O
product: C=CC(CC=O)=C(C)C
reaction energy: -0.7 ± 0.4 kcal/mol

reactant: C=C(C)/C(=C\C)CC=O
product: CC1=C(CC=O)C(C)C1
reaction energy: 4.3 ± 0.4 kcal/mol

reactant: C=C(C)/C(=C\C)CC=O
product: C=C(C)C(=C)CC.[C-]#[O+]
reaction energy: -1.3 ± 0.4 kcal/mol

reactant: C=C(C)/C(=C\C)CC=O
product: C=C1COCC/C1=C/C
reaction energy: 0.8 ± 0.4 kcal/mol

reactant: C=C(C)/C(=C\C)CC=O
product: C/C=C1/C=COC1(C)C
reaction energy: -9.8 ± 0.4 kcal/mol

reactant: C=C(C)/C(=C\C)CC=O
product: CC1=C2C[C@@H](C1)O[C@H]2C
reaction energy: 67.2 ± 2.0 kcal/mol


reactant: NC(N)(O)NO
product: NC(N)=[NH+][O-].O
reaction energy: 20.5 ± 0.4 kcal/mol

reactant: NC(N)(O)NO
product: N.NC(=O)NO
reaction energy: -6.5 ± 0.4 kcal/mol

reactant: NC(N)(O)NO
product: N=C(N)NO.O
reaction energy: 8.4 ± 0.5 kcal/mol

reactant: NC(N)(O)NO
product: NC(N)=O.NO
reaction energy: -4.7 ± 0.4 kcal/mol

reactant: NC(N)(O)NO
product: N.N/C(O)=N/O
reaction energy: 2.7 ± 0.4 kcal/mol


reactant: C/C=C/C=C(\O)F
product: CC/C=C\C(=O)F
reaction energy: -19.2 ± 0.5 kcal/mol

reactant: C/C=C/C=C(\O)F
product: C/C=C/C=C=O.F
reaction energy: 9.1 ± 0.5 kcal/mol

reactant: C/C=C/C=C(\O)F
product: CC=C=CC(=O)F.[H][H]
reaction energy: 26.6 ± 0.5 kcal/mol

reactant: C/C=C/C=C(\O)F
product: C/C=C/C#CO.F
reaction energy: 39.9 ± 0.5 kcal/mol